Partners for COC(=O)OCSC: lowest computed barriers found (electronic energies, gas phase; reactants and products apart; closed-shell steps only; machine-learned potential)

barrier and reaction energy in kJ/mol
hydrogen bromide → COC(O)(Br)OCSC   65 ± 3   47 ± 3
methylborane → CBOCSC.COC=O   70 ± 3   -152 ± 3
ammonia → COC(N)=O.CSCO   158 ± 3   -10 ± 3
boron trifluoride → COB(F)F.CSCOC(=O)F   164 ± 4   90 ± 4
aniline → COC(=O)Nc1ccccc1.CSCO   166 ± 4   -15 ± 4
hydrazine → COC(O)(NN)OCSC   166 ± 3   12 ± 3
cyclopentadiene → CO[C@]1(OCSC)O[C@@H]2C=C[C@H]1C2   170 ± 4   52 ± 4
silane → COC(O[SiH3])OCSC   172 ± 3   -79 ± 3
hydroxylamine → COC(O)(NO)OCSC   181 ± 3   18 ± 3
1,3-butadiene → C/C=C\CC(OC(=O)OC)SC   211 ± 9   -102 ± 4
1-methoxybutadiene → C/C=C\[C@H](OC)[C@@H](OC(=O)OC)SC   212 ± 4   -76 ± 4
formonitrile oxide → C#N.COC(=O)OC(O)SC   283 ± 4   -225 ± 3
trimethylphosphine → COC(=O)CP(C)C.CSCO   355 ± 4   11 ± 4
hydrogen cyanide → COC(=O)OC(C=N)SC   378 ± 3   -33 ± 3